Calculated reactions (electronic energies, gas phase; products apart; ±0.8 kcal/mol)

reactant: CN(C)[SiH](C)/[C:3](C)=C(/[BH:1]C)[OH:2]
product: CN(C)[SiH](C)[CH:3](C)C1=[O+:2][BH-:1]1C
bonds: broken O2–H4; formed B1–O2, C3–H4
barrier: 53.3 kcal/mol
reaction energy: -1.8 kcal/mol

reactant: C/C([SiH](C)N(C)C)=[C:2](\[BH:1]C)[OH:3]
product: CC([SiH](C)N(C)C)=[C:2]=[O:3].C[BH2:1]
bonds: broken B1–C2, O3–H4; formed B1–H4
barrier: 74.9 kcal/mol
reaction energy: +21.4 kcal/mol